Calculated reactions, lowest barriers found (electronic energies, gas phase; reactants and products apart; closed-shell steps only)

CC#CSCBr.CC1CCN=N1
1. CC1=NN(/C(C)=C/SCBr)CC1; activation energy 139 ± 4 kJ/mol, ΔE = -186 ± 4 kJ/mol
2. C=C=C(SCBr)N1NCCC1C; activation energy 153 ± 4 kJ/mol, ΔE = -25 ± 4 kJ/mol

C[C@H](Br)[C@@H]1O[C@H]1C
1. Br.C=C[C@@H]1O[C@H]1C; activation energy 227 ± 2 kJ/mol, ΔE = +97 ± 2 kJ/mol
2. C=C[C@@H](O)[C@H](C)Br; activation energy 257 ± 2 kJ/mol, ΔE = -29 ± 2 kJ/mol
3. CC(=O)CC(C)Br; activation energy 264 ± 9 kJ/mol, ΔE = -102 ± 2 kJ/mol
4. Br.C/C=C1\OC1C; activation energy 271 ± 9 kJ/mol, ΔE = +120 ± 2 kJ/mol
5. CCC(=O)C(C)Br; activation energy 273 ± 9 kJ/mol, ΔE = -93 ± 2 kJ/mol
6. C/C(Br)=C/C(C)O; activation energy 277 ± 2 kJ/mol, ΔE = -36 ± 2 kJ/mol

CCCC(=N)C(O)OC
1. CCCC(=N)C=O.CO; activation energy 197 ± 3 kJ/mol, ΔE = +65 ± 3 kJ/mol
2. CCC/C(N)=C(\O)OC; activation energy 316 ± 3 kJ/mol, ΔE = +31 ± 3 kJ/mol

CC1=C(O)CN(C)CC1
1. C=NCCC(C)C(=C)O; activation energy 284 ± 3 kJ/mol, ΔE = +43 ± 3 kJ/mol
2. C=C/C(C)=C(/O)CNC; activation energy 295 ± 3 kJ/mol, ΔE = +49 ± 3 kJ/mol
3. C=C(O)C(C)C/C=N\C; activation energy 360 ± 3 kJ/mol, ΔE = +54 ± 3 kJ/mol
4. CC(=C=O)CCN(C)C; activation energy 383 ± 3 kJ/mol, ΔE = +78 ± 3 kJ/mol
5. C=NCC(C)(O)C(=C)C; activation energy 407 ± 3 kJ/mol, ΔE = +56 ± 3 kJ/mol

C/C=C(\CC)C(=N)OC
1. C/C=C(/C#N)CC.CO; activation energy 268 ± 3 kJ/mol, ΔE = +49 ± 3 kJ/mol
2. C.C=CC(=C)C(=N)OC; activation energy 343 ± 9 kJ/mol, ΔE = +90 ± 3 kJ/mol
3. C/C=C\CC.COC#N; activation energy 428 ± 3 kJ/mol, ΔE = +131 ± 3 kJ/mol

C=C(NN1CP1)SC
1. C1N=P1.CSC(C)=N; activation energy 123 ± 3 kJ/mol, ΔE = -42 ± 2 kJ/mol
2. C=C(/N=N/CP)SC; activation energy 158 ± 9 kJ/mol, ΔE = -25 ± 2 kJ/mol
3. C1=NP1.CSC(C)=N; activation energy 159 ± 2 kJ/mol, ΔE = -45 ± 2 kJ/mol
4. C=C([N-]N1CP1)[SH+]C; activation energy 235 ± 2 kJ/mol, ΔE = +209 ± 2 kJ/mol
5. CS/C(C)=N\N1CP1; activation energy 250 ± 2 kJ/mol, ΔE = -65 ± 2 kJ/mol

C[C@]12CC[C@H]1C2.NC1CBS1
1. C[C@]12CCB[C@H]1C2.NC1CS1; activation energy 247 ± 3 kJ/mol, ΔE = -5 ± 3 kJ/mol

COCC1OC(=O)C[SiH2]1
1. CO/C=C/[SiH2]CC(=O)O; activation energy 237 ± 3 kJ/mol, ΔE = -28 ± 3 kJ/mol
2. CO/C=C\[SiH2]CC(=O)O; activation energy 238 ± 3 kJ/mol, ΔE = -23 ± 3 kJ/mol
3. COCC(O)[SiH2]C=C=O; activation energy 293 ± 3 kJ/mol, ΔE = +82 ± 3 kJ/mol
4. COCC(=O)[SiH2]CC=O; activation energy 330 ± 3 kJ/mol, ΔE = +86 ± 3 kJ/mol
5. O=C1COCC(O)[SiH2]C1; activation energy 348 ± 3 kJ/mol, ΔE = +25 ± 3 kJ/mol
6. COCC(=O)C[SiH2]C=O; activation energy 407 ± 3 kJ/mol, ΔE = +88 ± 3 kJ/mol